Easiest reactions found, calculated (electronic energies, gas phase; products apart; closed-shell steps only)

Reactions of BCc1ccc(NC#N)[nH]1
- BCC1C=CC(NC#N)=N1: Ea = 207 ± 3 kJ/mol, ΔE +44 ± 3 kJ/mol  ([1,5] hydrogen shift)
- BCc1ccc(NC#[NH+])[n-]1: Ea = 265 ± 3 kJ/mol, ΔE +213 ± 3 kJ/mol  ([1,5] hydrogen shift)
- BCC1=[NH+]C(N=C=[N-])C=C1: Ea = 272 ± 3 kJ/mol, ΔE +166 ± 3 kJ/mol  ([1,2] hydrogen shift)
- N#C/N=C1\C=CC2([BH2-]C2)[NH2+]1: Ea = 280 ± 3 kJ/mol, ΔE +136 ± 3 kJ/mol

---

Reactions of C#C[C@@H](O)[C@@H](O)C(C)C
- C=C1C[C@@H](C)[C@H](O)[C@@H]1O: Ea = 305 ± 2 kJ/mol, ΔE -130 ± 2 kJ/mol
- C=C1O[C@H]1[C@@H](O)C(C)C: Ea = 313 ± 2 kJ/mol, ΔE +11 ± 2 kJ/mol
- C#C/C=C(\O)C(C)C.O: Ea = 313 ± 2 kJ/mol, ΔE +2 ± 2 kJ/mol  (loss of water)
- C=C1O[C@@H](C(C)C)[C@@H]1O: Ea = 314 ± 2 kJ/mol, ΔE -45 ± 2 kJ/mol
- C#CCO.CC(C)C=O: Ea = 392 ± 2 kJ/mol, ΔE +74 ± 2 kJ/mol
- C#CC(O)C=O.CCC: Ea = 402 ± 2 kJ/mol, ΔE +74 ± 2 kJ/mol

---

Reactions of C[C@@H]1C[C@@H](O)C[C@@H](O)C1
- C=CCC(C)CC=O.O: Ea = 287 ± 2 kJ/mol, ΔE +118 ± 2 kJ/mol  (loss of water)
- C[C@@H](CC=O)C[C@H](C)O: Ea = 375 ± 2 kJ/mol, ΔE +58 ± 2 kJ/mol
- CC(C)CC(O)CC=O: Ea = 396 ± 2 kJ/mol, ΔE +53 ± 2 kJ/mol

---

Reactions of C=N[C@@H]1SN[C@H]1OC[SiH3]
- C=[N+]=CC(N[S-])OC[SiH3]: Ea = 162 ± 9 kJ/mol, ΔE +114 ± 9 kJ/mol  (ring opening)
- C=NC=S.N=COC[SiH3]: Ea = 185 ± 3 kJ/mol, ΔE -18 ± 3 kJ/mol  (retro-[2+2] cycloaddition)
- C=N[C@@H]1SN[C@H]1O[SiH2]C: Ea = 275 ± 3 kJ/mol, ΔE -201 ± 3 kJ/mol

---

Reactions of C=[N+]=C=C=C=C[O-]
- C=NC#CC=C=O: Ea = 122 ± 2 kJ/mol, ΔE -104 ± 2 kJ/mol  ([1,2] hydrogen shift)

---

Reactions of CN1O[C@@H](Br)[C@@H]2NN2O1
- C=NON1N[C@H]1[C@@H](O)Br: Ea = 170 ± 3 kJ/mol, ΔE -112 ± 3 kJ/mol
- C=NO[C@@H](Br)[C@@H]1NN1O: Ea = 198 ± 3 kJ/mol, ΔE -104 ± 3 kJ/mol